Calculated reaction energies (electronic energies, gas phase; reactants and products apart; closed-shell steps only; ±0.7 kcal/mol)

# CN(C)N1CC1CO
* C[NH+](C)N1C[C-]1CO, reaction energy 61 kcal/mol  ([1,3] hydrogen shift)
* C=O.CN(C)N1CC1, reaction energy 23 kcal/mol  (loss of formaldehyde)
# FC(F)(F)N1C[C@@H]1[C@H]1CO1
* C=[N+]([CH-]C1CO1)C(F)(F)F, reaction energy 33 kcal/mol  (ring opening)
* O=CCC1CN1C(F)(F)F, reaction energy -22 kcal/mol
* CC(=O)C1CN1C(F)(F)F, reaction energy -28 kcal/mol
* [O-]C1C[N+]2(C(F)(F)F)CC12, reaction energy 47 kcal/mol  ([1,4] shift of a group)
* C/C(=N/C(F)(F)F)C1CO1, reaction energy -16 kcal/mol
* FC(F)=NC[C@@H](F)[C@H]1CO1, reaction energy -2 kcal/mol
* OC/C=C1\CN1C(F)(F)F, reaction energy 0 kcal/mol
* FC(F)(F)NC/C=C1\CO1, reaction energy -3 kcal/mol
# C=C(C=S)SC.PCN1CC1Cl
* CS/C(C)=C/SPCN1CC1Cl, reaction energy -35 kcal/mol  (addition)
* CS/C(=C/S)C[C@@H]1[C@@H](Cl)N1CP, reaction energy -22 kcal/mol  (addition)
# C[C@@H]1[C@H](C)N1C=O
* C=CC(C)/N=C\O, reaction energy 0 kcal/mol
* C[C@@H]1N=CO[C@@H]1C, reaction energy -16 kcal/mol  ([1,3] shift of a group)
* C/C=C(C)/N=C\O, reaction energy -7 kcal/mol
* CCC(C)N=C=O, reaction energy -28 kcal/mol
* C=CC(C)NC=O, reaction energy -15 kcal/mol